Isomers, calculated energies in eV (gas phase, electronic energies; best shapes found; machine-learned potential, ±0.03 eV)

isomer,energy
O=c1nn[nH]c2cc(O)ccc12,0.00
[N-]=[N+]=NC(=O)c1ccc(O)cc1,0.01
Oc1ccc(-c2nnno2)cc1,0.60
[N-]=[N+]=NC1C=C(O)C=CC1=C=O,2.18

isomer,energy
C=C(F)/C=C\C[SiH3],0.00
FC1(/C=C/[SiH3])CC1,0.42
FC1(C2C[SiH2]2)CC1,0.84
F[C@]12C[C@H]1[C@@H]2C[SiH3],1.53

isomer,energy
C=CN1CN/C1=C\C,0.00
C=CN(C#CC)CN,0.39
C=C=[C-]/[N+](=C\C)CN,1.73

isomer,energy
CC[C@H](Cl)[C@@H]1CC=CN1C,0.00
C=CN(C)C(=C)C(Cl)CC,0.63
C=C[NH+](C)C(=C)[C-](Cl)CC,3.14

isomer,energy
CC(=N)CC(C)/C(C)=C\Cl,0.00
C/C=C(\C)C(Cl)N=C(C)C,0.11
C=C(C)NC(Cl)/C(C)=C/C,0.16

isomer,energy
CS(=O)(=O)c1ccc(S)cc1,0.00
CS(=O)(=O)C1C=CC(=S)C=C1,0.86
CS(=O)(=O)C1=CCC(=S)C=C1,1.07
C=S(=O)(O)c1ccc(S)cc1,2.10

isomer,energy
C[C@]1(F)S[C@H](N)[C@H]1Cl,0.00
CC(F)(S)/C(Cl)=C/N,0.17
C[C@](F)(S)[C@H](Cl)C=N,0.25

isomer,energy
CNC(=P)C(C)N(N)C#N,0.00
CN/C(P)=C(\C)N(N)C#N,0.47
C[N-]/C(P)=C(\C)N(N)C#[NH+],2.56

isomer,energy
CC[C@H]1CC[C@@](C)(N)N1,0.00
CCC(N)CCC(C)=N,0.35
C=C(N)CCC(N)CC,0.54

isomer,energy
Cc1ccc(N)cc1,0.00
CC1C=CC(=N)C=C1,1.10
CC1=CCC(=N)C=C1,1.14
NC1=C[C@H]2C[C@H]2C=C1,1.65
CC1=C[C@H]2N[C@H]2C=C1,1.87